[R]CC=O with formic acid (addition): calculated barriers against R (gas phase, electronic energies; relative to separate molecules; lowest routes found; from a machine-learned potential, ±0.5 kcal/mol)

R = chloro: O=CCCl.O=CO → OC(O)O/C=C/Cl

R,barrier relative to R = H / kcal/mol,reaction energy / kcal/mol
2-furyl,-4.8,4.1
cyclobutyl,-0.4,7.9
dimethylamino,-2.0,5.7
fluoro,1.3,9.7
H,0.0,9.7
chloro,-2.2,8.4
(R = H: 40.3 kcal/mol)